[1,2] shift of a group: 10 computed examples (gas phase, no zero-point energy; closed-shell steps only)

barrier, reaction energy in kcal/mol
- C=C(C)PC(F)Cl → C=C(C)[PH](F)=CCl: 58.1 ± 0.5, -1.8 ± 0.5
- C/N=c1\sscc1N(C)N=S → C/N=c1\sscc1/N=[N+](/C)[S-]: 67.9 ± 0.8, +1.7 ± 0.8
- N=C=NC[N+](=O)[O-] → N=C=NCON=O: 58.5 ± 0.5, -0.7 ± 0.5
- CCCC(C)SNC → CCCC(C)[NH+](C)[S-]: 75.2 ± 0.6, +12.3 ± 0.6
- N=C(F)C#CS → N=C=C(F)[C]S: 59.2 ± 0.4, +38.0 ± 0.4
- N=C([SiH3])C(=N)/N=C(/O)F → N=C([C]N[SiH3])/N=C(/O)F: 39.1 ± 0.6, +24.8 ± 0.6
- CCOP(CC)N(C)O → CCOP(O)(CC)=NC: 46.3 ± 2.1, -56.2 ± 0.6
- CCS/[N+](C)=C/[BH-](C)Br → CCSN(C)C(C)BBr: 18.1 ± 0.6, +2.3 ± 0.6
- CC1(PCO)CO1 → C=[PH](O)C1(C)CO1: 69.5 ± 0.5, +3.5 ± 0.5
- O=[N+]([O-])CC#[O+] → O=NOCC#[O+]: 30.4 ± 0.4, -12.6 ± 0.4